[R]C1=CC(=O)C=CC1=O with hydrogen fluoride (addition): computed barriers against R (electronic energies, gas phase; relative to separate molecules; closed-shell steps only; lowest routes found; machine-learned potential, ±0.8 kcal/mol)

R = fluoromethyl: F.O=C1C=CC(=O)C(CF)=C1 → O=C1C=C(CF)C(=O)C(F)C1

R,barrier / kcal/mol,reaction energy / kcal/mol
dimethylphosphino,52.4,-6.9
trimethylsilyl,52.5,-5.3
isopropyl,52.9,-5.1
cyclopropyl,53.1,-5.2
chloromethyl,53.4,-4.7
fluoromethyl,55.5,-4.5
methylthio,55.7,-2.5